Computed activation energies (gas phase, electronic energies; relative to separate molecules; ±0.7 kcal/mol)

reactant: C=CC(=C)OC.N=CCC(=O)O
product: COC1=CCNC(CC(=O)O)C1
barrier: 23.6 kcal/mol

reactant: C=CC(=C)OC.N=CCC(=O)O
product: C=CC(COC(=O)CC=N)OC
barrier: 54.6 kcal/mol

reactant: CC(C)[C@@](F)(C=O)[C@@H](C)O
product: CC(C)/C(F)=C/O.CC=O
barrier: 41.0 kcal/mol

reactant: CC(C)[C@@](F)(C=O)[C@@H](C)O
product: CC(C)[C@@]1(F)[C@H](O)O[C@@H]1C
barrier: 51.1 kcal/mol

reactant: CC(C)[C@@](F)(C=O)[C@@H](C)O
product: C=CC(F)(C=O)C(C)C.O
barrier: 71.8 kcal/mol

reactant: CC(C)[C@@](F)(C=O)[C@@H](C)O
product: CC(C)C(=C=O)C(C)O.F
barrier: 75.0 kcal/mol

reactant: N=CCN.NN
product: NCC(N)NN
barrier: 39.7 kcal/mol

reactant: N=CCN.NN
product: N=C(CN)NN.[H][H]
barrier: 73.0 kcal/mol